Isomers, calculated energies in kJ/mol (gas phase, electronic energies; best shapes found; machine-learned potential, ±2 kJ/mol)

CC1=NC(Cl)CC1  0
CC1CCC(Cl)=N1  8
ClC1CCC=NC1  23
Cl[C@@H]1CC[C@H]2CN21  98
Cl[C@@H]1C[C@H]2CN2C1  118

CC(=O)CC(C)CBr  0
C[C@@H]1CO[C@@](C)(Br)C1  2
C[C@@H]1CO[C@@H](CBr)C1  32
C/C(Br)=C\C(C)CO  78
C=C(Br)CC(C)CO  80

C[C@@]12OC=NCC[C@H]1OCO2  0
C=NCOC1(C)OCOC1=C  74
C#CC(C)(OCO)OCN=C  194

CB(ON(C)C)C(C)=O  0
COC1(C)B(C)ON1C  84
C=BON(C)C(C)OC  209